Isomers by computed energy, kcal/mol (electronic energies, gas phase; best shapes found; from a machine-learned potential, ±0.6 kcal/mol)

CCC(=N)/C=C(\C)CBr  0.0
C/C=C(N)\C=C(/C)CBr  1.6
C/[C-]=C([NH3+])\C=C(/C)CBr  69.4
C/C=C([NH3+])\[C-]=C(/C)CBr  70.6

C#CP1CC(C)C1=C  0.0
C#CPC(=C)C(=C)C  3.1
C#CC(C)CP=C=C  15.9
CC1CP2#CCC=C12  52.7